Computed reactions and their energies (gas phase, no zero-point energy; products apart; closed-shell steps only; ±2 kJ/mol)

# NOC1CC(=O)CO1

| product | reaction energy (kJ/mol) |
|---|---|
| O[C@@]12CO[C@@H](C1)ON2 | 21 |
| COC1CC(=O)NO1 | -12 |
| NO/C=C\C(=O)CO | 51 |
| NOC1CC(O)=CO1 | 61 |

* * *

# CC/C(N)=N\C=C\O

| product | reaction energy (kJ/mol) |
|---|---|
| C/C=C(N)/N=C\CO | 51 |
| CCC(=N)N/C=C/O | 11 |
| CC/C(N)=N\CC=O | -20 |
| C.C=C(N)N=C=CO | 181 |
| NC1=NC(CO)CC1 | -77 |

* * *

# C/C=C(\O)C(N)O

| product | reaction energy (kJ/mol) |
|---|---|
| C/C=C(\O)C=O.N | 16 |
| C/C=C(\[O-])C=[NH2+].O | 102 |
| C/C=C(\O)C=N.O | 53 |
| CCC(=O)C(N)O | -46 |
| CC[C@@]1(O)N[C@@H]1O | 55 |
| CC[C@@]1(O)N[C@H]1O | 61 |

* * *

# CC(=C=C(N)S)/C(F)=C\F

| product | reaction energy (kJ/mol) |
|---|---|
| C/C(C1=C(N)S1)=C(\F)CF | 17 |
| CC(=C/C(N)=S)/C(F)=C\F | -116 |
| CC1=C(C(N)=S)C1(F)CF | -59 |
| CC(=C=C([NH3+])[S-])/C(F)=C\F | 85 |
| CC1=C(F)C(F)/C1=C(\N)S | -59 |
| CC1=C(C(=N)S)C1(F)CF | -3 |
| CC(=C=C=N)/C(F)=C\F.S | 99 |

* * *

# SC1CC2=C1CO2

| product | reaction energy (kJ/mol) |
|---|---|
| C=C1C(=O)CC1S | -285 |
| C=C1OC/C1=C\S | -215 |
| S=CCC1=CCO1 | -187 |

* * *

# OC[C@@H]1[C@H](F)[C@H]1Cl

| product | reaction energy (kJ/mol) |
|---|---|
| O/C=C/C(F)CCl | -62 |
| OCC/C(Cl)=C/F | -38 |

* * *

# CC[C@@H](F)C1=N[C@@H]1P

| product | reaction energy (kJ/mol) |
|---|---|
| CCC(F)C(=N)C=P | -107 |

* * *

# OOC1=CCC=N1

| product | reaction energy (kJ/mol) |
|---|---|
| OOC1=NCC=C1 | -42 |
| OOC1=NC=CC1 | -33 |